Ring closure (ring of 4), calculated reaction energy and barrier (gas phase, electronic energies)

reaction energy, barrier in kcal/mol
C=C(C)C=C=CC | C/C=C1/C=C(C)C1 | -3.4 ± 0.3 | 38.2 ± 0.3
C=C(C)C=C=CC | C/C=C1\C=C(C)C1 | -3.3 ± 0.3 | 38.8 ± 0.3
O=CC=C=CCCl | ClC/C=C1/C=CO1 | 14.3 ± 0.5 | 41.6 ± 0.5
O=CC=C=CCB(O)O | OB(O)C/C=C1/C=CO1 | 17.8 ± 0.7 | 43.5 ± 0.7
C=NC1=C(C)C(Br)=CC1 | CC12CN=C1CC=C2Br | 21.6 ± 0.6 | 48.1 ± 0.6
C#C/C(C)=C/C=C | C#CC1(C)C=CC1 | 14.1 ± 0.3 | 48.5 ± 0.3